Easiest reactions found, calculated (electronic energies, gas phase; products apart; closed-shell steps only; from a machine-learned potential)

{
  "reactant": "c1ccc(N2CC2)cc1",
  "reactions_kcal_mol": [
    {
      "product": "C=C/N=C1/C=CC=CC1",
      "barrier": 65.5,
      "reaction_energy": 10.2,
      "error": 0.6
    },
    {
      "product": "C1=CC2(C=CC1)C1CN12",
      "barrier": 94.3,
      "reaction_energy": 44.0,
      "error": 0.7
    },
    {
      "product": "C1=CC=CCC=1N1CC1",
      "barrier": 105.6,
      "reaction_energy": 73.3,
      "error": 0.7
    }
  ]
}


{
  "reactant": "OC#CC(C=S)CO",
  "reactions_kcal_mol": [
    {
      "product": "C=O.OC#C/C=C/S",
      "barrier": 34.8,
      "reaction_energy": 18.2,
      "error": 0.6,
      "type": "loss of formaldehyde"
    },
    {
      "product": "C=O.OC=C=CC=S",
      "barrier": 41.3,
      "reaction_energy": 8.6,
      "error": 0.6,
      "type": "loss of formaldehyde"
    },
    {
      "product": "O=C=CC(C=S)CO",
      "barrier": 63.5,
      "reaction_energy": -29.1,
      "error": 0.6
    },
    {
      "product": "C=O.OC#CCC=S",
      "barrier": 88.8,
      "reaction_energy": 20.9,
      "error": 0.6,
      "type": "loss of formaldehyde"
    }
  ]
}


{
  "reactant": "CC(=O)C1CN1F",
  "reactions_kcal_mol": [
    {
      "product": "C1=NC1.CC(=O)F",
      "barrier": 44.2,
      "reaction_energy": -23.7,
      "error": 0.5
    },
    {
      "product": "CC(=O)C1=NC1.F",
      "barrier": 53.6,
      "reaction_energy": -21.4,
      "error": 0.5,
      "type": "loss of hydrogen fluoride"
    },
    {
      "product": "CC(=O)C1C=N1.F",
      "barrier": 55.6,
      "reaction_energy": -23.5,
      "error": 0.5,
      "type": "loss of hydrogen fluoride"
    },
    {
      "product": "C/C(O)=C1/CN1F",
      "barrier": 68.0,
      "reaction_energy": 19.4,
      "error": 0.5,
      "type": "[1,3] hydrogen shift"
    },
    {
      "product": "CC(=O)N1CC1F",
      "barrier": 70.1,
      "reaction_energy": -48.3,
      "error": 0.5
    }
  ]
}


{
  "reactant": "C[C@H]1C([SiH3])=C[C@@H]2[C@H]1N2ON",
  "reactions_kcal_mol": [
    {
      "product": "C\\C=C([SiH3])/C=C\\C=N\\ON",
      "barrier": 35.0,
      "reaction_energy": -7.0,
      "error": 2.1
    },
    {
      "product": "CC1=CN(ON)C=CC1[SiH3]",
      "barrier": 49.8,
      "reaction_energy": -12.7,
      "error": 0.7
    }
  ]
}